Computed reactions and their energies (gas phase, no zero-point energy; relative to separate molecules; machine-learned potential)

# NC1C/C1=N/O.O=C(Cl)CC12N=S1O2
→ O/N=C1/C[C@H]1N[C@@](O)(Cl)C[C@]12N=S1O2: ΔE = -8.0 ± 1.0 kcal/mol  (addition)
→ N[C@H]1C/C1=N/O[C@@](O)(Cl)CC12N=S1O2: ΔE = -7.8 ± 1.0 kcal/mol  (addition)
# CN(N)[C@H]1C[C@H]1C(=S)CN
→ C/[N+](N)=C\C/C=C(\[S-])CN: ΔE = 6.9 ± 0.7 kcal/mol  (ring opening)
→ CN([NH3+])[C-]1CC1C(=S)CN: ΔE = 64.4 ± 0.7 kcal/mol  ([1,3] hydrogen shift)
# C#CC1CC1=S
→ C#CC1SC1=C: ΔE = -8.8 ± 0.4 kcal/mol  ([1,3] shift of a group)
→ C#C[C@]12C[C@H]1S2: ΔE = 5.9 ± 0.4 kcal/mol
→ S=C1CC12C=C2: ΔE = 24.2 ± 0.4 kcal/mol
→ C=C=CC=C=S: ΔE = -18.7 ± 0.4 kcal/mol